Computed reactant, transition state and product (gas phase, electronic energies; ±0.6 kcal/mol)

CC(C)[C@@](C)(Cl)[C@@H](C)F → C/C(F)=C(/C)C(C)C.Cl (loss of hydrogen chloride)

23
reactant, positions in Å
C 1.30 -1.28 1.43
C 0.14 -0.47 0.85
C 0.04 0.87 1.59
C 0.25 -0.30 -0.68
C 1.56 0.31 -1.14
Cl 0.13 -1.95 -1.43
C -0.92 0.47 -1.32
C -2.31 0.10 -0.86
F -0.73 1.84 -1.07
H 1.42 -2.24 0.93
H 2.23 -0.73 1.35
H 1.11 -1.46 2.49
H -0.78 -1.03 1.03
H -0.80 1.47 1.26
H 0.95 1.46 1.45
H -0.06 0.67 2.65
H 1.70 1.29 -0.69
H 2.40 -0.33 -0.87
H 1.56 0.42 -2.22
H -0.83 0.35 -2.40
H -3.04 0.70 -1.40
H -2.50 -0.95 -1.07
H -2.44 0.28 0.20

23
transition state, 53.3 kcal/mol above the reactant
C 1.25 -1.62 1.01
C 0.13 -0.63 0.74
C 0.04 0.42 1.88
C 0.26 0.19 -0.49
C 1.58 0.69 -0.94
Cl 0.18 -2.02 -2.19
C -0.90 0.60 -1.21
C -2.28 0.69 -0.63
F -0.66 1.67 -2.06
H 1.35 -2.30 0.16
H 2.19 -1.12 1.19
H 1.00 -2.20 1.90
H -0.82 -1.16 0.69
H -0.77 1.13 1.73
H 0.98 0.96 1.97
H -0.14 -0.11 2.81
H 1.69 1.69 -0.49
H 2.39 0.05 -0.63
H 1.58 0.83 -2.02
H -0.78 -0.40 -1.84
H -2.99 0.80 -1.45
H -2.53 -0.22 -0.09
H -2.37 1.54 0.04

23
product, 13.3 kcal/mol relative to the reactant
C 1.16 -1.46 0.98
C 0.09 -0.38 0.89
C 0.14 0.53 2.11
C 0.21 0.42 -0.39
C 1.58 0.88 -0.80
Cl -0.32 -2.41 -2.52
C -0.87 0.77 -1.10
C -2.31 0.48 -0.90
F -0.69 1.52 -2.22
H 1.15 -2.12 0.12
H 2.16 -1.02 1.06
H 1.00 -2.07 1.87
H -0.88 -0.89 0.89
H -0.67 1.27 2.08
H 1.09 1.07 2.15
H 0.05 -0.05 3.02
H 2.11 1.29 0.06
H 2.17 0.04 -1.18
H 1.53 1.64 -1.57
H -0.23 -1.29 -1.89
H -2.70 -0.09 -1.75
H -2.49 -0.08 0.01
H -2.86 1.42 -0.85

Changing bonds at start, saddle and product (Å; atoms numbered as listed): C4–Cl6 1.82, 2.79, 3.58; C7–H20 1.09, 1.19, 2.29; Cl6–H20 2.67, 1.92, 1.29